Isomers, calculated energies in kJ/mol (electronic energies, gas phase; best shapes found)

| isomer | energy |
|---|---|
| CON1COC(=O)C1 | 0 |
| CON1C=C(O)OC1 | 102 ± 2 |
| CON(C=C=O)CO | 136 ± 2 |

---

| isomer | energy |
|---|---|
| C=C[C@@H](C(=C)Cl)[C@H](F)CC | 0 |
| C=C(Cl)C1(C(F)CC)CC1 | 12 ± 3 |
| C[C@@H]1[C@@H](F)C2(CC2)[C@]1(C)Cl | 13 ± 3 |

---

| isomer | energy |
|---|---|
| C=C/C(Cl)=C\C(=C)C | 0 |
| CC(C)=C1CC=C1Cl | 24 ± 2 |
| C=CC(Cl)=C=C(C)C | 47 ± 2 |
| CC#C/C(Cl)=C\CC | 49 ± 2 |
| C=C(C)C1=C(Cl)C1C | 122 ± 2 |

---

| isomer | energy |
|---|---|
| N/C(=C/CC=O)C(=O)F | 0 |
| NC1=CCC1(F)OC=O | 65 ± 3 |
| C=C/C(N)=C(/F)OC=O | 75 ± 3 |

---

| isomer | energy |
|---|---|
| N#CC1=C(O)CC(F)=C1S | 0 |
| N=CC1=C(S)C(F)=CC1=O | 23 ± 3 |
| N=C=C1C(=O)CC(F)=C1S | 50 ± 3 |
| [NH2+]=C=C1C(=O)CC(F)=C1[S-] | 200 ± 9 |
| N#CC1=C([O-])CC(F)=C1[SH2+] | 232 ± 3 |

---

| isomer | energy |
|---|---|
| C=C=C/C(Cl)=[O+]/C(C)(C)C | 0 |
| C#CC/C(Cl)=[O+]/C(C)(C)C | 52 ± 3 |
| C#CC/C(Cl)=[O+]/CC(C)C | 77 ± 3 |
| C#CC(Cl)/C=[O+]/C(C)(C)C | 87 ± 3 |
| CC1(C)CC[C@@]23C[C@]2(Cl)[O+]13 | 127 ± 3 |